Calculated reaction energies (electronic energies, gas phase; products apart; from a machine-learned potential, ±0.7 kcal/mol)

reactant: C[C@H]1N[C@@]2(F)C[C@@H]1C(Cl)=N2
product: CC=N.FC1=NC(Cl)=CC1
reaction energy: 27.1 kcal/mol

reactant: C[C@H]1N[C@@]2(F)C[C@@H]1C(Cl)=N2
product: CC(=N)[C@@H]1CC(F)=N[C@H]1Cl
reaction energy: -2.1 kcal/mol

reactant: C[C@H]1N[C@@]2(F)C[C@@H]1C(Cl)=N2
product: C=C[C@@H]1C[C@@](N)(F)N=C1Cl
reaction energy: -0.6 kcal/mol

reactant: C[C@H]1N[C@@]2(F)C[C@@H]1C(Cl)=N2
product: C.F[C@@]12C[C@@H](C=N1)C(Cl)=N2
reaction energy: 23.5 kcal/mol

---

reactant: C[C@](F)(CF)O[C@@H]1CBCC1
product: BC[C@H](C=C)O[C@@](C)(F)CF
reaction energy: 28.0 kcal/mol

reactant: C[C@](F)(CF)O[C@@H]1CBCC1
product: C=C(CF)OC1CBCC1.F
reaction energy: 20.0 kcal/mol

reactant: C[C@](F)(CF)O[C@@H]1CBCC1
product: C=C(F)CF.OC1CBCC1
reaction energy: 28.8 kcal/mol

reactant: C[C@](F)(CF)O[C@@H]1CBCC1
product: C/C(F)=C\F.OC1CBCC1
reaction energy: 29.2 kcal/mol

---

reactant: C/C(Cl)=C(/F)C(C)(O)S
product: CC(=S)/C(F)=C(\C)Cl.O
reaction energy: 7.5 kcal/mol

reactant: C/C(Cl)=C(/F)C(C)(O)S
product: CC(=O)/C(F)=C(\C)Cl.S
reaction energy: 4.2 kcal/mol

reactant: C/C(Cl)=C(/F)C(C)(O)S
product: C=C(Cl)/C(F)=C(\C)O.S
reaction energy: 15.8 kcal/mol

reactant: C/C(Cl)=C(/F)C(C)(O)S
product: C=C(O)/C(F)=C(\C)Cl.S
reaction energy: 16.4 kcal/mol

reactant: C/C(Cl)=C(/F)C(C)(O)S
product: C[C@H](Cl)[C@@]1(F)S[C@@]1(C)O
reaction energy: -8.1 kcal/mol